Easiest reactions found, calculated (gas phase, electronic energies; products apart, ions in contact; closed-shell steps only)

Start: CN1C(=C=C=O)C1[SiH3]

| product | barrier (eV) | reaction energy (eV) |
|---|---|---|
| C/N=C1\C(=C=O)C1[SiH3] | 1.29 ± 0.09 | -0.45 ± 0.02 |
| CN(C=[SiH2])C=C=C=O | 2.44 ± 0.03 | -0.33 ± 0.02 |
| C/N=C1\C#COC1[SiH3] | 2.78 ± 0.03 | 2.35 ± 0.03 |
| C/N=C(\[SiH3])C=C=C=O | 2.82 ± 0.09 | -0.54 ± 0.02 |

Start: CC(=O)/N=C\C=C\C(C)(C)C

| product | barrier (eV) | reaction energy (eV) |
|---|---|---|
| CC1=NC=CC(C(C)(C)C)O1 | 1.07 ± 0.03 | -0.15 ± 0.03 |

Start: C=C/C=N\[N+](=O)[O-]

| product | barrier (eV) | reaction energy (eV) |
|---|---|---|
| [O-][N+]1=NC=CCO1 | 1.51 ± 0.02 | 0.14 ± 0.02 |
| C=C=C/N=[N+](/[O-])O | 2.15 ± 0.02 | 1.08 ± 0.02 |

Start: C=C=C1OCCNNC1(O)Br

| product | barrier (eV) | reaction energy (eV) |
|---|---|---|
| C=C=C1OCCN[NH+]=C1O.[Br-] | 0.09 ± 0.04 | -0.42 ± 0.03 |
| C=C=C1OCCN[NH2+]C1=O.[Br-] | 1.56 ± 0.03 | 0.37 ± 0.03 |
| CC#COCCNNC(=O)Br | 2.07 ± 0.03 | -0.23 ± 0.03 |
| C=C/C(OCCN=N)=C(/O)Br | 2.56 ± 0.03 | -0.09 ± 0.03 |
| C=C=C1OCCNN=C1Br.O | 2.79 ± 0.03 | 0.36 ± 0.03 |
| C=C=C(OCCNN)C(=O)Br | 3.10 ± 0.03 | 0.07 ± 0.03 |

Start: C/N=N/[C@@](CCl)(OC)[C@H](N)O

| product | barrier (eV) | reaction energy (eV) |
|---|---|---|
| CN/N=C(/CCl)OC.N=CO | 1.73 ± 0.03 | 0.41 ± 0.03 |
| C/N=N/C(C=O)(CCl)OC.N | 1.77 ± 0.03 | 0.73 ± 0.03 |
| C/N=N/C(C=N)(CCl)OC.O | 2.56 ± 0.03 | 0.75 ± 0.03 |
| C/N=N/C(=C\Cl)C(N)O.CO | 3.27 ± 0.03 | 0.83 ± 0.03 |

Start: C=C1C2N1C2(C)C

| product | barrier (eV) | reaction energy (eV) |
|---|---|---|
| C=C=NC=C(C)C | 1.09 ± 0.02 | -1.22 ± 0.02 |
| C=C(C)C1N=C1C | 1.75 ± 0.02 | -0.82 ± 0.02 |
| C=C=CN=C(C)C | 1.85 ± 0.02 | -0.86 ± 0.02 |
| CC(C)=NC1=CC1 | 1.91 ± 0.02 | -0.08 ± 0.02 |
| C#CC1NC1(C)C | 3.49 ± 0.02 | -0.36 ± 0.02 |

Start: O=C(O)/N=C\C=C\c1ccccc1

| product | barrier (eV) | reaction energy (eV) |
|---|---|---|
| OC1=NC=CC(c2ccccc2)O1 | 1.41 ± 0.04 | 0.30 ± 0.04 |
| OC(O)=NC=C=Cc1ccccc1 | 1.96 ± 0.04 | 1.17 ± 0.04 |
| O=C=N/C=C\C(O)c1ccccc1 | 2.15 ± 0.04 | 0.43 ± 0.04 |
| O.O=C=NC=C=Cc1ccccc1 | 2.93 ± 0.04 | 1.47 ± 0.04 |

Start: Fc1ccc(/C=C/C=N/C2CC2)cc1

| product | barrier (eV) | reaction energy (eV) |
|---|---|---|
| C=C(C)/N=C/C=C/c1ccc(F)cc1 | 3.28 ± 0.10 | -0.44 ± 0.04 |